Isomers by computed energy, kcal/mol (gas phase, electronic energies; best shapes found; from a machine-learned potential, ±0.6 kcal/mol)

O[C@H]1C[C@@H](S)[SiH2]O1  0.0
O=C(O)CC([SiH3])S  17.2
OC1(O)CC([SiH3])S1  39.5
OC(O)=CC([SiH3])S  43.1

CC(=O)/N=C(\N)CN  0.0
C/C(O)=N/C(=N)CN  8.6
CC(=O)NC1(N)CN1  21.6
C=C(O)/N=C(\N)CN  21.6
C=C([O-])NC(=[NH2+])CN  29.4

C=C(N)C(=S)CCF  0.0
C=C(SCF)C(C)=N  4.2
C=C(N)C(=C)SCF  6.5
NC1=C(SCF)CC1  10.2
CC1(SCF)CC1=N  25.9
C=C(N)[C-](C)/[S+]=C/F  44.7

CC(C)(C=O)CBr  0.0
CC1(C)COC1Br  17.3
C[C@H]1OC[C@]1(C)Br  17.4

CC(P)(Cl)C(=O)O  0.0
CC(O)(P)C(=O)Cl  9.9
C[C@]1(O)P[C@]1(O)Cl  29.3

COC(N=O)NNN=O  0.0
COC(N=O)/[N+]([NH-])=N\O  21.6
COC(N=O)N1NN1O  36.1